Ring closure (ring of 4): 12 computed examples (gas phase, electronic energies; closed-shell steps only)

(barrier; kJ/mol)
C[CH+]C(C)CO | C[C@H]1C[OH+][C@@H]1C | 4 ± 1
CC/C(C)=C/N=O | CCC1(C)C=NO1 | 152 ± 2
C=CC=C=C(O)/C=C\C | C/C=C\C(O)=C1/C=CC1 | 156 ± 2
C=C(C)/C(C)=C/Br | CC1=C(C)C(Br)C1 | 161 ± 2
C/C(O)=C(/[SiH3])C=O | CC1(O)OC=C1[SiH3] | 162 ± 2
C=C(C)/N=C(/S)Cl | CC1=NC(S)(Cl)C1 | 189 ± 2
CC(/N=C(/F)Br)=C1\CCCN1 | CC1=N[C@](F)(Br)[C@]12CCCN2 | 190 ± 3
C=C(F)/C=C/CCC | CCCC1C=C(F)C1 | 193 ± 2
C#CC/C=C(/[O-])O | O=C(O)C1C=[C-]C1 | 196 ± 2
C=C(/C=N/C)C(C)C | CC(C)C1=CN(C)C1 | 205 ± 2
CCCC/C=C\C=O | CCCCC1C=CO1 | 227 ± 1
CCNO/C(C)=C\N=N | CCNOC1(C)C=NN1 | 230 ± 3